Calculated reactions and barriers (gas phase, electronic energies; products apart; closed-shell steps only)

CNC1=N[NH:1][CH:2]([O:3]C)C1>>CNC1=N[N:1]=[CH:2]C1.C[OH:3]
broken N1-H4, C2-O3; formed O3-H4
barrier 55.4 ± 0.6 kcal/mol   energy change 13.2 ± 0.6 kcal/mol

COC1CC([NH:1]C)=[N:2]N1>>COC1C/C(=[N:1]\C)[NH:2]N1
broken N1-H3; formed N2-H3
barrier 56.2 ± 0.6 kcal/mol   energy change 6.3 ± 0.6 kcal/mol

COC1NN=[C:2]([NH:1]C)[CH2:3]1>>COC(NN=[C:2]=[N:1]C)[CH3:3]
broken N1-H4, C2-C3; formed C3-H4
barrier 100.0 ± 0.6 kcal/mol   energy change 26.2 ± 0.6 kcal/mol

CN[C:1]1=N[NH:2]C(OC)C1>>CN[C@H:1]1C[C@H](OC)[N:2]=N1
broken N2-H3; formed C1-H3
barrier 114.3 ± 2.1 kcal/mol   energy change 12.0 ± 0.6 kcal/mol

S=C1CC(Cl)=C[C:2]1([OH:1])[Cl:3]>>S=C1CC(Cl)=C[C:2]1=[O:1].[ClH:3]
broken O1-H4, C2-Cl3; formed Cl3-H4
barrier 25.1 ± 0.6 kcal/mol   energy change 6.6 ± 0.6 kcal/mol

O[C:1]1([Cl:2])C=C(Cl)[CH2:3]C1=S>>O[C:1]1=CC(Cl)=[CH:3]C1=S.[ClH:2]
broken C1-Cl2, C3-H4; formed Cl2-H4
barrier 30.2 ± 0.6 kcal/mol   energy change 12.2 ± 0.6 kcal/mol

S=C1[C:2](Cl)([OH:1])C=C(Cl)[CH2:3]1>>S=C1[C:2](Cl)=CC(Cl)=[CH:3]1.[OH2:1]
broken O1-C2, C3-H4; formed O1-H4
barrier 66.6 ± 0.6 kcal/mol   energy change 15.5 ± 0.6 kcal/mol

C[C@@]1(SCC=N)[C@:1](C)([OH:2])[NH:3]1>>CC(SCC=N)([C:1](C)=[O:2])[NH2:3]
broken C1-N3, O2-H4; formed N3-H4
barrier 47.0 ± 0.7 kcal/mol   energy change -19.0 ± 0.7 kcal/mol

C[C@]1(SCC=N)[C@@:1](C)([OH:2])[NH:3]1>>CC1(SCC=N)[C:1](C)=[N:3]1.[OH2:2]
broken C1-O2, N3-H4; formed O2-H4
barrier 62.9 ± 0.7 kcal/mol   energy change 20.3 ± 0.7 kcal/mol

C[C@@]1(SCC=N)N[C@:2]1([CH3:1])[OH:3]>>CC1(SCC=N)N[C:2]1=[CH2:1].[OH2:3]
broken C1-H4, C2-O3; formed O3-H4
barrier 83.9 ± 0.7 kcal/mol   energy change 27.9 ± 0.7 kcal/mol

C[C@]1(O)N[C@@]1(C)S[CH2:1][CH:2]=[NH:3]>>C[C@]1(O)N[C@@]1(C)S[CH3:1].[CH:2]#[N:3]
broken C1-C2, N3-H4; formed C1-H4
barrier 105.6 ± 0.7 kcal/mol   energy change 9.2 ± 0.7 kcal/mol

CCC#C/[N:1]=C/[SH:2]>>CCC#C[NH:1]C=[S:2]
broken S2-H3; formed N1-H3
barrier 28.9 ± 0.5 kcal/mol   energy change -7.0 ± 0.5 kcal/mol

C[CH2:1]C#C/N=[CH:2]/S>>C[CH:1]=C=C=N[CH2:2]S
broken C1-H3; formed C2-H3
barrier 79.3 ± 0.5 kcal/mol   energy change 9.2 ± 0.5 kcal/mol

S/C=N/[C:3]#C[CH2:2][CH3:1]>>S/C=N/[C:3](=C=[CH2:2])[CH3:1]
broken C1-C2; formed C1-C3
barrier 80.1 ± 2.1 kcal/mol   energy change -3.2 ± 0.5 kcal/mol

S/[CH:3]=N/C#[C:2]C[CH3:1]>>S[CH2:3]N=C=[C:2]1C[CH2:1]1
broken C1-H4; formed C1-C2, C3-H4
barrier 84.8 ± 0.5 kcal/mol   energy change 14.1 ± 0.5 kcal/mol